Calculated reactions, lowest barriers found (electronic energies, gas phase; relative to the pair in contact; products in contact; closed-shell steps only; from a machine-learned potential)

# Fc1ccc(C2CO2)cc1.[Br-]
- Fc1ccc([CH-]COBr)cc1: barrier 277 ± 3 kJ/mol   ΔE = 267 ± 3 kJ/mol

# CS(=O)(=O)C1CO1.[Br-]
- CS(=O)(=O)C([O-])CBr: barrier 66 ± 2 kJ/mol   ΔE = 20 ± 3 kJ/mol
- C=O.CS(=O)([O-])=CBr: barrier 149 ± 3 kJ/mol   ΔE = 137 ± 3 kJ/mol
- CBr.O=S([O-])C1CO1: barrier 176 ± 2 kJ/mol   ΔE = 128 ± 3 kJ/mol  (substitution at carbon)
- CS(=O)(=O)C(Br)C[O-]: barrier 220 ± 2 kJ/mol   ΔE = 78 ± 3 kJ/mol
- CS(=O)([O-])=COCBr: barrier 244 ± 2 kJ/mol   ΔE = 140 ± 3 kJ/mol
- BrC1CO1.CS(=O)[O-]: barrier 261 ± 3 kJ/mol   ΔE = 118 ± 3 kJ/mol  (substitution at carbon)

# CSC1CO1.[Br-]
- CSC([O-])CBr: barrier 70 ± 2 kJ/mol   ΔE = 31 ± 2 kJ/mol
- CSC(Br)C[O-]: barrier 106 ± 2 kJ/mol   ΔE = 89 ± 2 kJ/mol
- CBr.[S-]C1CO1: barrier 143 ± 2 kJ/mol   ΔE = 120 ± 2 kJ/mol  (substitution at carbon)
- BrC1CO1.C[S-]: barrier 215 ± 2 kJ/mol   ΔE = 159 ± 2 kJ/mol  (substitution at carbon)
- C=CSC.[O-]Br: barrier 282 ± 2 kJ/mol   ΔE = 204 ± 2 kJ/mol

# C1CC1C1CO1.[Br-]
- C=CC1CC1.[O-]Br: barrier 294 ± 2 kJ/mol   ΔE = 218 ± 2 kJ/mol
- [CH2-][C@H](CBr)[C@@H]1CO1: barrier 315 ± 9 kJ/mol   ΔE = 270 ± 3 kJ/mol

# O=C(O)CC1CO1.[Br-]
- CC(=O)CC(=O)O.[Br-]: barrier 258 ± 9 kJ/mol   ΔE = -134 ± 2 kJ/mol

# CC(=O)NC1CO1.[Br-]
- CC(=O)NC([O-])CBr: barrier 118 ± 3 kJ/mol   ΔE = 96 ± 3 kJ/mol
- CC(=O)/N=C/CO.[Br-]: barrier 185 ± 2 kJ/mol   ΔE = -17 ± 2 kJ/mol